Calculated start, saddle point and product (electronic energies, gas phase; ±0.03 eV)

F/C=C\OCCF → C=CF.O=CCF

13
reactant, positions in Å
C 1.097 0.190 1.502
C -0.233 0.126 1.516
O -1.157 0.366 0.564
C -0.720 0.620 -0.767
F 1.842 0.526 0.424
C -0.212 -0.618 -1.456
F -1.263 -1.491 -1.685
H 1.685 -0.039 2.375
H -0.688 -0.160 2.452
H -1.605 0.980 -1.285
H 0.046 1.395 -0.783
H 0.531 -1.139 -0.857
H 0.220 -0.349 -2.420

13
transition state, 2.25 eV above the reactant
C 1.060 -0.075 1.138
C -0.224 0.360 1.465
O -0.798 1.261 0.805
C -0.862 0.632 -1.171
F 1.877 0.765 0.459
C -0.179 -0.574 -1.234
F -0.948 -1.709 -1.178
H 1.592 -0.822 1.708
H -0.793 -0.306 2.125
H -1.934 0.649 -1.077
H -0.355 1.532 -1.472
H 0.440 -0.621 -0.079
H 0.663 -0.686 -1.909

13
product, 0.16 eV relative to the reactant
C 1.024 -0.133 1.305
C -0.305 0.440 1.717
O -0.672 1.558 1.475
C -0.915 0.549 -1.664
F 1.770 0.765 0.596
C -0.315 -0.600 -1.921
F -0.912 -1.782 -1.670
H 1.572 -0.429 2.202
H -0.937 -0.274 2.277
H -1.911 0.588 -1.254
H -0.384 1.468 -1.854
H 0.847 -1.023 0.696
H 0.677 -0.723 -2.326

Bond lengths, start to saddle to product (Å; atoms in order): O3-C4 1.42, 2.07, 3.31; C6-H12 1.09, 1.31, 2.89; C1-H12 2.77, 1.47, 1.09


C=C1CNNC=C1CC=O → CC1=C(CC=O)C=NNC1 ([1,5] hydrogen shift)

20
reactant, positions in Å
C 0.125 -1.828 -0.947
C 0.320 -0.831 -0.073
C 1.411 -0.881 0.962
N 1.956 0.468 1.070
N 1.009 1.394 1.586
C -0.217 1.319 0.917
C -0.532 0.353 0.031
C -1.770 0.461 -0.810
C -1.439 0.732 -2.260
O -1.900 0.116 -3.188
H -0.678 -1.813 -1.670
H 0.780 -2.686 -0.951
H 0.998 -1.242 1.916
H 2.209 -1.551 0.650
H 2.770 0.510 1.668
H 0.882 1.314 2.593
H -0.893 2.135 1.137
H -2.364 1.310 -0.460
H -2.385 -0.438 -0.759
H -0.724 1.558 -2.425

20
transition state, 2.53 eV above the reactant
C -0.410 -1.491 1.090
C 0.217 -0.854 -0.003
C 1.662 -0.589 0.186
N 1.718 0.365 1.401
N 0.502 0.852 1.831
C -0.235 1.292 0.709
C -0.483 0.411 -0.295
C -1.480 0.613 -1.390
C -0.798 0.695 -2.736
O -1.080 0.004 -3.683
H -1.495 -1.533 1.099
H 0.080 -2.336 1.564
H 2.236 -1.476 0.450
H 2.117 -0.082 -0.658
H 2.128 -0.111 2.197
H -0.178 -0.404 1.881
H -0.742 2.243 0.803
H -2.011 1.554 -1.229
H -2.200 -0.206 -1.425
H 0.007 1.450 -2.805

20
product, -0.58 eV relative to the reactant
C -0.247 -1.930 -0.072
C 0.261 -0.571 0.274
C 1.637 -0.473 0.878
N 1.651 0.654 1.793
N 1.274 1.871 1.280
C 0.316 1.826 0.418
C -0.361 0.595 0.023
C -1.702 0.694 -0.664
C -1.526 0.448 -2.140
O -2.038 -0.464 -2.743
H -1.206 -1.906 -0.580
H 0.467 -2.440 -0.723
H 1.873 -1.371 1.450
H 2.388 -0.375 0.076
H 2.523 0.768 2.282
H -0.341 -2.536 0.831
H -0.036 2.783 0.056
H -2.108 1.698 -0.525
H -2.419 -0.024 -0.273
H -0.849 1.152 -2.658

Bond lengths, start to saddle to product (Å; atoms in order): N5-H16 1.02, 1.43, 4.72; C1-H16 4.79, 1.36, 1.09


CC(=O)OCO/C=C/N → C=O.CC(=O)C(N)C=O (loss of formaldehyde)

18
reactant, positions in Å
C 0.336 0.583 -1.606
C -0.896 1.072 -1.461
O -1.909 0.581 -0.665
C -1.663 -0.577 0.047
N 1.336 1.222 -2.369
O -0.895 -0.276 1.218
C 0.266 -0.934 1.410
C 0.934 -0.468 2.667
O 0.691 -1.790 0.677
H 0.672 -0.303 -1.088
H -1.224 1.968 -1.970
H -2.628 -0.930 0.391
H -1.143 -1.332 -0.540
H 1.883 0.562 -2.900
H 0.964 1.921 -2.995
H 0.400 -0.877 3.522
H 1.959 -0.820 2.680
H 0.895 0.616 2.736

18
transition state, 2.32 eV above the reactant
C 0.329 0.003 -0.934
C -0.873 0.759 -1.151
O -2.032 0.324 -0.915
C -1.966 -0.936 0.221
N 1.578 0.655 -1.238
O -1.197 -0.511 1.154
C 0.445 -0.687 0.706
C 1.064 0.341 1.622
O 0.780 -1.852 0.673
H 0.260 -0.969 -1.412
H -0.811 1.802 -1.474
H -3.028 -0.959 0.445
H -1.602 -1.759 -0.400
H 1.763 0.697 -2.229
H 1.623 1.589 -0.859
H 0.967 -0.021 2.642
H 2.117 0.437 1.373
H 0.563 1.304 1.532

18
product, 0.58 eV relative to the reactant
C 0.645 0.034 -1.169
C -0.816 0.408 -1.409
O -1.639 -0.340 -1.869
C -2.391 -0.681 1.182
N 1.547 1.172 -1.183
O -1.734 0.330 1.267
C 0.734 -0.770 0.137
C 1.402 -0.124 1.316
O 0.264 -1.883 0.177
H 0.926 -0.663 -1.958
H -1.065 1.452 -1.142
H -3.123 -0.945 1.958
H -2.280 -1.367 0.332
H 1.606 1.565 -2.111
H 1.220 1.908 -0.568
H 1.351 -0.799 2.164
H 2.436 0.113 1.071
H 0.895 0.810 1.562

Bond lengths, start to saddle to product (Å; atoms in order): O3-C4 1.38, 1.70, 3.16; O6-C7 1.35, 1.71, 2.93; C1-C7 3.38, 1.78, 1.54